Loss of water, calculated (gas phase, no zero-point energy; products apart; closed-shell steps only; machine-learned potential)

barrier, reaction energy in kJ/mol
CC[C@@H](N(N)Cl)[C@@](O)(S)CC | CCC(=S)C(CC)N(N)Cl.O | 146 ± 3 | 33 ± 3
N#CC(O)(O)CC(F)F | N#CC(=O)CC(F)F.O | 194 ± 3 | 53 ± 3
N#CC(O)(O)CB(O)O | N#CC(=O)CB(O)O.O | 198 ± 3 | 46 ± 3
C=C=C(C(C)C)C(N)O | C=C=C(C=N)C(C)C.O | 214 ± 3 | 42 ± 3
CCC(N)(O)C#N | CCC(=N)C#N.O | 241 ± 2 | 47 ± 2
CP(C)CC(N)(O)C#N | CP(C)CC(=N)C#N.O | 247 ± 3 | 50 ± 3
CC(=O)NC(O)(C#N)CCC#N | CC(=O)/N=C(\C#N)CCC#N.O | 260 ± 4 | 90 ± 4
C[Si](C)(C)CC(O)(C#N)c1cccs1 | C[Si](C)(C)/C=C(\C#N)c1cccs1.O | 272 ± 4 | 21 ± 4
CC(O)([SiH3])C#N | CC(=[SiH2])C#N.O | 277 ± 2 | 90 ± 2
CC/C(S)=C/C(C)O | C=C/C=C(\S)CC.O | 282 ± 2 | 46 ± 2
C=CCO[C@@](C)(O)[C@H](C)F | C=CCOC(=C)C(C)F.O | 285 ± 3 | 78 ± 3
N=C(O)C1CC(=O)O1 | N#CC1CC(=O)O1.O | 285 ± 2 | 64 ± 2
C=C(C)C(O)(C#N)C[SiH3] | C=C(C)/C(C#N)=C\[SiH3].O | 287 ± 3 | 38 ± 3
COC(C)(O)C=N | C=C(C=N)OC.O | 289 ± 2 | 77 ± 2
CC(N)(O)C(=O)C=N | C=C(N)C(=O)C=N.O | 293 ± 2 | 58 ± 2
CC[C@@H]1N(C)N1[C@@H](C)O | C=CN1C(CC)N1C.O | 294 ± 3 | 76 ± 3
COC(O)(C#N)CCCO | CO/C(C#N)=C/CCO.O | 296 ± 3 | 69 ± 3
CC(C)(C)CC(O)C#N | CC(C)(C)/C=C\C#N.O | 306 ± 3 | 35 ± 3
N#CC(O)CCO | C=CC(O)C#N.O | 306 ± 2 | 68 ± 2
C=CCO[C@@](C)(O)[C@H](C)F | C=CCO/C(C)=C(/C)F.O | 308 ± 3 | 95 ± 3
CP(C)CC(O)(O)C#N | CP(C)/C=C(\O)C#N.O | 308 ± 3 | 57 ± 3
CS(=O)CC(O)(C#N)S(C)(=O)=O | CS(=O)/C=C(/C#N)S(C)(=O)=O.O | 311 ± 4 | 84 ± 4
CC(C)C(C)(O)C(=N)O | C=C(C(=N)O)C(C)C.O | 315 ± 3 | 62 ± 3
N#CC(O)(CO)CBr | N#C/C(=C/Br)CO.O | 319 ± 2 | 63 ± 2
N#CC(O)(CCl)CCC(=O)O | N#C/C(=C/CC(=O)O)CCl.O | 335 ± 3 | 67 ± 3